Calculated reactions, lowest barriers found (electronic energies, gas phase; relative to separate molecules; products apart, ions in contact)

{
  "reactant": "BC(F)C(=O)CC",
  "reactions_kcal_mol": [
    {
      "product": "O=C1CCBC1F.[H][H]",
      "barrier": 31.8,
      "reaction_energy": 14.3,
      "error": 0.5,
      "type": "loss of hydrogen"
    },
    {
      "product": "B/C(F)=C(\\O)CC",
      "barrier": 44.8,
      "reaction_energy": -1.5,
      "error": 0.5,
      "type": "[1,3] hydrogen shift"
    },
    {
      "product": "CC[BH2-]C(F)C#[O+]",
      "barrier": 46.0,
      "reaction_energy": 31.1,
      "error": 0.5,
      "type": "[1,3] shift of a group"
    },
    {
      "product": "CCC12[OH+][BH-]1C2F",
      "barrier": 63.2,
      "reaction_energy": 24.9,
      "error": 0.5
    }
  ]
}


{
  "reactant": "CC(CO)(C(Cl)=C=O)N(N)S",
  "reactions_kcal_mol": [
    {
      "product": "CC(CO)(C(Cl)=C=O)N([NH3+])[S-]",
      "barrier": 36.0,
      "reaction_energy": 20.8,
      "error": 0.8,
      "type": "[1,3] hydrogen shift"
    },
    {
      "product": "C[C@@]1(CO)[C@H](Cl)C(=O)NN1S",
      "barrier": 44.9,
      "reaction_energy": -34.0,
      "error": 0.8
    },
    {
      "product": "C[C@@]1(N(N)S)COC(=O)[C@H]1Cl",
      "barrier": 48.9,
      "reaction_energy": -33.6,
      "error": 0.8
    },
    {
      "product": "CC1(N(N)S)COC(O)=C1Cl",
      "barrier": 49.9,
      "reaction_energy": -12.3,
      "error": 0.8
    }
  ]
}


{
  "reactant": "C[N+](C)([O-])CCCN",
  "reactions_kcal_mol": [
    {
      "product": "C=CCN.CN(C)O",
      "barrier": 28.5,
      "reaction_energy": 7.0,
      "error": 0.6
    },
    {
      "product": "C=[N+](C)CCCN.[OH-]",
      "barrier": 42.3,
      "reaction_energy": 18.4,
      "error": 0.6,
      "type": "loss of hydroxide"
    },
    {
      "product": "C[N+](C)(O)[CH-]CCN",
      "barrier": 45.2,
      "reaction_energy": 40.4,
      "error": 0.6,
      "type": "[1,3] hydrogen shift"
    },
    {
      "product": "CN(C)OCCCN",
      "barrier": 60.8,
      "reaction_energy": -10.5,
      "error": 0.6,
      "type": "[1,2] shift of a group"
    },
    {
      "product": "C=C.C=N.CN(C)O",
      "barrier": 62.0,
      "reaction_energy": 30.2,
      "error": 0.6
    }
  ]
}


{
  "reactant": "C=C(Cl)O[C@@H]1NC[C@@H](Cl)OS1",
  "reactions_kcal_mol": [
    {
      "product": "CC(=O)Cl.ClC1CN=CSO1",
      "barrier": 22.4,
      "reaction_energy": -12.9,
      "error": 0.8
    },
    {
      "product": "C=C(Cl)OC1NC=COS1.Cl",
      "barrier": 55.4,
      "reaction_energy": 15.7,
      "error": 0.8,
      "type": "loss of hydrogen chloride"
    },
    {
      "product": "C=[NH+]C([S-])OC(=C)Cl.O=CCl",
      "barrier": 65.5,
      "reaction_energy": 30.4,
      "error": 2.3,
      "type": "retro-[4+2] cycloaddition"
    }
  ]
}


{
  "reactant": "NSC(O)=C=CBr",
  "reactions_kcal_mol": [
    {
      "product": "Br.C#CC(=O)SN",
      "barrier": 21.2,
      "reaction_energy": 4.1,
      "error": 0.5,
      "type": "loss of hydrogen bromide"
    },
    {
      "product": "N=S1C(O)=C1CBr",
      "barrier": 48.4,
      "reaction_energy": 32.3,
      "error": 0.5
    },
    {
      "product": "NSC(Br)C#CO",
      "barrier": 50.5,
      "reaction_energy": 10.8,
      "error": 0.6,
      "type": "[1,3] shift of a group"
    },
    {
      "product": "NS.O=C=C=CBr",
      "barrier": 61.5,
      "reaction_energy": 18.6,
      "error": 0.5
    }
  ]
}


{
  "reactant": "ClCC1C=N1.O=NC1NS1",
  "reactions_kcal_mol": [
    {
      "product": "ClC[C@@H]1N[C@@H]1O/N=C1/NS1",
      "barrier": 32.8,
      "reaction_energy": -31.8,
      "error": 0.8,
      "type": "addition"
    }
  ]
}